Computed reactions, easiest found (electronic energies, gas phase; products apart; machine-learned potential)

# C#CC(F)(SC)N(C)CSC

| product | barrier (kJ/mol) | reaction energy (kJ/mol) | kind |
|---|---|---|---|
| C=C=C(F)N(C)CSC.C=S | 176 ± 3 | +110 ± 3 |  |
| CSC=C=C(F)N(C)CSC | 214 ± 3 | -36 ± 3 | [1,3] shift of a group |
| CSCN1CCC(SC)=C1F | 265 ± 3 | -151 ± 3 |  |
| CSC1(F)[C-]2CCSC[N+]21C | 295 ± 9 | +92 ± 3 |  |
| C#CC(=S)N(C)CSC.CF | 320 ± 3 | +14 ± 3 | loss of fluoromethane |